Loss of hydrogen: 11 computed examples (electronic energies, gas phase; closed-shell steps only; from a machine-learned potential)

barrier in kcal/mol
OO[SiH3-]Cl → Cl[SiH2-]1OO1.[H][H]: 30.7 ± 0.3
O=C(S[SiH3])[SiH](F)S → O=C1S[SiH2]S[SiH]1F.[H][H]: 45.9 ± 0.5
CC(C)CC(Br)=C=N → CC(C)/C=C(/Br)C#N.[H][H]: 69.4 ± 0.6
CCCC(=S)C(C)O → CCCC(=S)C(C)=O.[H][H]: 91.8 ± 0.6
[BH3-][NH2+]COC → BNCOC.[H][H]: 41.5 ± 0.4
CC(Cl)N=C(N)N → C/C(Cl)=N\C(=N)N.[H][H]: 66.3 ± 0.5
CC(C)SC(O)S → CC(C)SC(=O)S.[H][H]: 89.4 ± 0.5
C[SiH2]CC(N)(O)CF → C[Si@@H]1C[C@](O)(CF)N1.[H][H]: 66.1 ± 0.6
COC(F)/C=C\S → CO/C(F)=C/C=S.[H][H]: 56.4 ± 0.5
COC([SiH3])CN → COC1CN[SiH2]1.[H][H]: 62.5 ± 0.4
COC1NNC=C1C → COc1[nH]ncc1C.[H][H]: 64.9 ± 0.6